Computed reactions, easiest found (gas phase, no zero-point energy; closed-shell steps only; ±0.8 kcal/mol)

{
 "reactant": "COS(=O)(=O)OCc1cccs1",
 "reactions_kcal_mol": [
  {
   "product": "COS1(=O)(O)OC1c1cccs1",
   "barrier": 77.3,
   "reaction_energy": 62.0
  },
  {
   "product": "COS1(=O)(O)OCc2sccc21",
   "barrier": 83.7,
   "reaction_energy": 47.8
  },
  {
   "product": "COS(=O)(=O)O/C=C1/C=CCS1",
   "barrier": 98.0,
   "reaction_energy": 15.8,
   "type": "[1,5] hydrogen shift"
  }
 ]
}